Calculated relative energies of isomers, eV (electronic energies, gas phase; best shapes found; from a machine-learned potential)

CC#CC/C=C/C(C)(N)O  0.00
CC#CCC[C@H]1O[C@]1(C)N  0.36 ± 0.03
C=C=C1C[C@H]1C[C@](C)(N)O  0.73 ± 0.03

---

C[SiH2]NC(C)CN  0.00
CC(CN)NC[SiH3]  1.36 ± 0.02
CC([CH-]N)[NH2+]C[SiH3]  4.22 ± 0.02

---

CO/C=C\CC(C)NC=O  0.00
CO[C@H]1C[C@@H](N)C[C@H]1C=O  0.07 ± 0.03
CO/C=C(/C=O)CC(C)N  0.31 ± 0.03
CO/C=C1\C[C@H](C)N[C@H]1O  0.36 ± 0.03

---

O=C1N[SiH2]CO1  0.00
O=C=N[SiH2]CO  0.21 ± 0.02
OC1=N[SiH2]CO1  0.61 ± 0.02
O=CN[SiH2]C=O  0.79 ± 0.02
N=[SiH]COC=O  1.99 ± 0.02
O=[C-]/[NH+]=[SiH]\CO  2.95 ± 0.02

---

O/N=C/C1=C(Cl)[SiH2]NCC1  0.00
O=N/C=C1\CCN[SiH2]C1Cl  0.72 ± 0.03
C=N[SiH2]/C(Cl)=C(C)/C=N/O  0.92 ± 0.03
C=N[SiH2]C(Cl)C(=C)/C=N/O  1.02 ± 0.03
O[N-]/C=C1\CC[NH+]=[SiH]C1Cl  1.98 ± 0.09

---

CC(C)[C@H]1NC[C@@H](Br)O1  0.00
CC(C)(C=O)C(Br)CN  0.08 ± 0.03
CC(C)=COC(Br)CN  0.66 ± 0.03
CC(C)[C@H]1O[C@]1(Br)CN  0.85 ± 0.03

---

CC1=CC(C)=NC(C)C1=O  0.00
C[C@@]12C(=O)[C@H]3C[C@@H]1[C@]2(C)N3  0.52 ± 0.03
C=C(C#CC)C(=O)C(C)N  1.73 ± 0.03
CC1=C=C(C)C(=O)C(C)N1  2.07 ± 0.03

---

C[C@]12CON[C@@]1(Br)S2  0.00
C=C1CONC1(S)Br  0.16 ± 0.02
C=C1CO[NH2+]C1([S-])Br  0.95 ± 0.02

---

CNC(Cl)CCO  0.00
CNC(CO)CCl  0.11 ± 0.02
C[NH2+][C-](CO)CCl  2.60 ± 0.02

---

O=C[C@H]1C[C@@H]2C[C@@]1(F)CCN2  0.00
NCC[C@]1(F)CC=C[C@@H]1C=O  0.50 ± 0.03
C=CCC(F)(C=C=O)CCN  1.24 ± 0.03
NCC[C@]1(F)C[C@@H]1/C=C\C=O  1.59 ± 0.03